Computed reactant, transition state and product (electronic energies, gas phase; machine-learned potential, ±3 kJ/mol)

C/N=C1\NCC1(C)C[SiH3] → C=C(C)C[SiH3].CN=C=N (retro-[2+2] cycloaddition)

23
reactant, positions in Å
C -1.0 2.6 1.2
N -0.1 1.6 0.5
C -0.7 0.5 0.2
N -2.0 0.0 0.2
C -1.6 -1.3 -0.2
C -0.2 -0.7 -0.5
C 0.1 -0.5 -2.0
C 1.0 -1.4 0.3
Si 2.5 -0.3 0.6
H -0.3 3.3 1.7
H -1.5 3.2 0.5
H -1.7 2.1 1.9
H -2.7 0.3 0.9
H -1.6 -2.0 0.6
H -2.1 -1.7 -1.1
H -0.7 -0.1 -2.5
H 0.3 -1.5 -2.4
H 1.0 0.1 -2.1
H 1.3 -2.3 -0.3
H 0.7 -1.7 1.2
H 2.4 0.5 1.8
H 3.7 -1.2 0.7
H 2.8 0.6 -0.6

23
transition state, 255 kJ/mol above the reactant
C -0.5 2.1 1.7
N -0.1 1.3 0.5
C -1.0 0.6 -0.1
N -2.2 0.6 -0.5
C -1.5 -1.7 -0.3
C -0.3 -0.9 -0.6
C 0.1 -0.7 -2.1
C 0.9 -1.2 0.3
Si 2.2 0.1 0.5
H 0.4 2.5 2.1
H -1.2 2.8 1.4
H -1.0 1.4 2.4
H -2.6 1.6 -0.3
H -1.6 -2.2 0.6
H -2.2 -1.8 -1.1
H -0.8 -0.5 -2.6
H 0.6 -1.6 -2.4
H 0.7 0.2 -2.2
H 1.4 -2.1 -0.1
H 0.5 -1.5 1.3
H 2.1 0.9 1.8
H 3.5 -0.7 0.7
H 2.4 1.0 -0.6

23
product, 43 kJ/mol relative to the reactant
C -0.6 2.4 1.1
N -0.8 2.2 -0.3
C -1.8 1.9 -0.9
N -2.6 1.4 -1.6
C -1.1 -1.4 0.4
C 0.0 -1.4 -0.3
C 0.1 -0.9 -1.7
C 1.3 -2.0 0.3
Si 2.3 -0.6 1.1
H 0.2 3.1 1.4
H -1.5 2.7 1.6
H -0.3 1.4 1.6
H -3.3 2.1 -2.0
H -1.2 -1.7 1.4
H -2.0 -0.9 -0.0
H -0.8 -0.5 -2.0
H 0.4 -1.7 -2.4
H 0.9 -0.2 -1.8
H 1.9 -2.5 -0.4
H 1.0 -2.7 1.1
H 1.6 -0.1 2.3
H 3.6 -1.1 1.5
H 2.5 0.5 0.1

Changing bonds at start, saddle and product (Å; atoms numbered as listed): C3–C6 1.52, 1.71, 3.81; N4–C5 1.47, 2.48, 3.75